Ring opening, calculated (electronic energies, gas phase; closed-shell steps only; from a machine-learned potential, ±3 kJ/mol)

barrier, reaction energy in kJ/mol
CC1(C2CCC2)ON=C1F>>C/C(=C(\F)N=O)C1CCC1  172  20
FC1=C=NNC1>>C=C(F)[C]N=N  100  -102
CC[C@H]1S[C@@]1(C)PC>>CC/C=[S+]/[C-](C)PC  229  144
N#CC#CC1=C(F)CO1>>C=C(F)C(=O)C#CC#N  123  -117
C/N=C/C1=C(C(C)F)CC1>>C=C(/C=N/C)C(=C)C(C)F  153  -16
CC1CC(S)=C1CBr>>C=C(S)/C(=C/C)CBr  139  -15